Computed reactions and their energies (gas phase, no zero-point energy; reactants and products apart; closed-shell steps only; machine-learned potential)

product, reaction energy (kcal/mol)

# COP(=O)(Cc1cccs1)OC
COP(O)(=Cc1cccs1)OC	38.0 ± 0.8
COP(=O)(/C=C1/CC=CS1)OC	18.4 ± 0.8
COP(=O)(CC=C=CC=S)OC	48.2 ± 0.8
CO[PH]1(OC)C=C2SC=CC2O1	65.4 ± 0.8


# C#C/C=C(\N)C(C)C
C=C=CC(=N)C(C)C	0.6 ± 0.6
C#CCC(=N)C(C)C	5.5 ± 0.6
C#CCC(N)=C(C)C	7.5 ± 0.6


# CC1CC(=S)N1.CN[SiH](C)N
CN[Si@H](C)NC(=S)C[C@H](C)N	-27.8 ± 0.8
C[C@H]1C[C@H](SN(C)[Si@@H](C)N)N1	6.1 ± 0.8


# COCCB(C)C
C=COC.CBC	29.9 ± 0.5
C=CB(C)C.CO	15.6 ± 0.5
C=[B-](C)[O+](C)CC	28.1 ± 0.5
C.[CH2-][O+]1CCB1C	73.6 ± 0.5


# C=C[C@H]1C[C@@]1(C)NC
C=CCCC(=C)NC	-8.6 ± 0.6


# CN/N=C/C#N.S=CC1BC1
CNNC(C#N)/[S+]=C/C1=[BH-]C1	-2.7 ± 0.8


# N=C=C(CCl)N(N)S
NN([S-])C(=C=[NH2+])CCl	9.4 ± 0.6
C=C(C#N)N(N)S.Cl	-12.4 ± 0.6


# CC(P)S/C(=C\[SiH3])CN
CC=P.NCC(=S)C[SiH3]	18.3 ± 0.6
C=CP.NCC(=S)C[SiH3]	21.0 ± 0.6
NC[C@]1(C[SiH3])C[C@@H](P)S1	-3.7 ± 0.6


# C/C=C/B(C)C=O
C/C=C/[BH-](C)C#[O+]	-4.9 ± 0.5
C/C=C/C1OB1C	-13.2 ± 0.5
C=C/C=[B-](/C)C=[OH+]	22.2 ± 2.1
C=C[C@H]1B(C)[C@@H]1O	32.4 ± 0.5


# COP(C)(=O)OCP(C)C
C=P(O)(OC)OCP(C)C	42.5 ± 0.7
COP1(C)(O)CP(C)CO1	32.7 ± 0.7
CP(C)COP1(C)(O)CO1	50.0 ± 0.7
C=[P+]([O-])OCP(C)C.CO	72.2 ± 0.7
CO[PH](C)=O.CP(C)C=O	42.1 ± 0.7
COP1(C)(C)OCP(C)O1	23.7 ± 0.7


# CNC(C)CB(C)N
C=CC.CNB(C)N	-1.3 ± 0.6
C/C=C\B(C)N.CN	19.7 ± 0.6
C.CC1CB(N)N1C	2.5 ± 0.6
CB(N)CNC(C)C	0.6 ± 0.6
C.C/N=C/CB(C)N	11.8 ± 0.6
C.C/N=C\CB(C)N	14.2 ± 0.6
C=BN.CNC(C)C	53.3 ± 0.6


# FC1=NP2CC=C2C1
C=CC1=PN=C(F)C1	-20.9 ± 0.6
FC1C=C=CCP=N1	22.7 ± 0.6